Calculated start, saddle point and product (gas phase, no zero-point energy; machine-learned potential, ±1.3 kcal/mol)

O=CC12[CH-][S+]1O2 → O=CC(=O)C=S

Reactant (Å):
O 1.2 -1.6 -1.3
C 0.6 -0.6 -1.1
C -0.0 -0.2 0.1
C -0.7 0.9 0.6
S -0.9 0.1 2.1
O 0.0 -1.0 1.2
H 0.5 0.2 -1.9
H -1.0 1.8 0.2

Transition state (Å), 28 kcal/mol above it:
O 1.5 -1.4 -1.3
C 0.7 -0.5 -1.1
C -0.1 -0.3 0.1
C -0.7 0.8 0.6
S -0.9 0.4 2.2
O -0.2 -1.3 1.0
H 0.5 0.3 -1.8
H -1.1 1.7 0.1

Product (Å), at -12 kcal/mol:
O 1.2 -1.3 -1.7
C 0.6 -0.4 -1.1
C -0.0 -0.6 0.2
C -0.7 0.7 0.8
S -1.1 0.8 2.3
O 0.0 -1.6 0.8
H 0.5 0.6 -1.6
H -0.8 1.5 0.1

Changing bonds at start, saddle and product (Å; atoms numbered as listed): C3–S5 2.20, 2.37, 2.74; S5–O6 1.70, 2.18, 3.09